Calculated reactions, lowest barriers found (electronic energies, gas phase; relative to separate molecules; machine-learned potential, ±0.8 kcal/mol)

C#C/C=C/F.CC(=N)SCO

| product | barrier (kcal/mol) | reaction energy (kcal/mol) |
|---|---|---|
| C#CC(CF)NC(=C)SCO | 47.2 | -4.3 |